Calculated reactions, lowest barriers found (electronic energies, gas phase; reactants and products apart; closed-shell steps only)

Reactions of C#CC(O)NS.COC=C(O)O

| product | barrier (kcal/mol) | reaction energy (kcal/mol) | kind |
|---|---|---|---|
| COCC(O)(O)C=C=C(O)NS | 43.7 ± 0.9 | -28.9 ± 0.8 | addition |

---

Reactions of C=C(C)/C(S)=N\C

| product | barrier (kcal/mol) | reaction energy (kcal/mol) | kind |
|---|---|---|---|
| C=C(C)C(=S)NC | 25.7 ± 0.5 | -15.3 ± 0.5 | [1,3] hydrogen shift |
| C=NC(S)=C(C)C | 38.3 ± 0.5 | +0.7 ± 0.5 | [1,5] hydrogen shift |

---

Reactions of C#CCC#CN(C)C

| product | barrier (kcal/mol) | reaction energy (kcal/mol) | kind |
|---|---|---|---|
| C#C/C=C\[C]N(C)C | 61.2 ± 0.6 | +5.2 ± 0.6 | [1,2] hydrogen shift |
| CC1=C2CC2=CN1C | 106.5 ± 0.6 | -12.4 ± 0.6 |  |

---

Reactions of COC1=NCOC(=O)/C1=C/Br

| product | barrier (kcal/mol) | reaction energy (kcal/mol) | kind |
|---|---|---|---|
| C=NC(=C=CBr)OC.O=C=O | 49.8 ± 0.8 | +27.4 ± 0.8 | retro-[4+2] cycloaddition |
| COC(=N/C=O)/C(C=O)=C\Br | 71.9 ± 0.8 | +14.1 ± 0.8 |  |
| COC1=NCOC(=O)C=C1Br | 102.8 ± 0.8 | +2.6 ± 0.8 |  |

---

Reactions of C#CC#C/N=N\C#C

| product | barrier (kcal/mol) | reaction energy (kcal/mol) | kind |
|---|---|---|---|
| C#C/C(C#N)=C/C#N | 21.2 ± 0.6 | -100.7 ± 0.6 | [3,3] sigmatropic shift |
| C#CC1=C=C[N-][N+]#C1 | 47.5 ± 0.6 | -19.0 ± 0.6 |  |

---

Reactions of N/C(=C/C(=O)C=S)NO

| product | barrier (kcal/mol) | reaction energy (kcal/mol) | kind |
|---|---|---|---|
| NC(/C=C(\O)C=S)=N\O | 3.2 ± 0.6 | -6.9 ± 0.6 | [1,5] hydrogen shift |
| NC1(/C=C(\O)C=S)NO1 | 28.9 ± 0.6 | +17.6 ± 0.6 |  |
| N=C(NO)[C@H]1C(=O)[C@H]1S | 53.4 ± 0.6 | +31.1 ± 0.6 |  |
| N=C(CC(=O)C=S)NO | 56.7 ± 0.6 | +6.9 ± 0.6 | [1,3] hydrogen shift |
| N=C(N)C(O)C(=O)C=S | 57.4 ± 2.1 | -30.0 ± 0.6 | [1,3] shift of a group |
| N=C(/C=C(\[O-])C=[SH+])NO | 61.5 ± 2.1 | +44.4 ± 2.1 | [1,6] hydrogen shift |

---

Reactions of CC1=C(N)S1.NC(=O)B1NO1

| product | barrier (kcal/mol) | reaction energy (kcal/mol) | kind |
|---|---|---|---|
| CC(=C=N)SNB(O)C(N)=O | 8.6 ± 2.2 | -114.6 ± 0.8 |  |
| CC1(NB(O)C(N)=O)SC1=N | 9.1 ± 2.2 | -126.8 ± 0.8 |  |

---

Reactions of C=NC1(C(=C)C)OC=C1O

| product | barrier (kcal/mol) | reaction energy (kcal/mol) | kind |
|---|---|---|---|
| C=N/C(C(=C)C)=C(/O)C=O | 20.0 ± 0.7 | -32.9 ± 0.7 | ring opening |
| C=NC(OC=C=O)=C(C)C | 34.2 ± 0.7 | -6.6 ± 0.7 |  |
| C#CC.C/N=C1\OC=C1O | 71.6 ± 0.8 | +32.8 ± 0.7 |  |
| C=NC(OC=C=O)C(=C)C | 77.3 ± 0.7 | -3.0 ± 0.7 |  |

---

Reactions of C[C@H](CN)O[C@H](O)F

| product | barrier (kcal/mol) | reaction energy (kcal/mol) | kind |
|---|---|---|---|
| CC(CN)OC=O.F | 35.8 ± 0.6 | +1.0 ± 0.6 | loss of hydrogen fluoride |
| CC(O)CN.O=CF | 46.6 ± 0.6 | +9.2 ± 0.6 |  |
| CC(F)CN.O=CO | 67.3 ± 0.6 | +2.8 ± 0.6 | loss of formic acid |
| C/C=C\N.OC(O)F | 70.0 ± 0.6 | +14.1 ± 0.6 |  |

---

Reactions of C[C@]12C=NCC=C[C@@H]1[C@H]2[SiH3]

| product | barrier (kcal/mol) | reaction energy (kcal/mol) | kind |
|---|---|---|---|
| C[C@]12[C@H]3[C@H](C=CCN31)[C@H]2[SiH3] | 37.9 ± 0.7 | -10.9 ± 0.7 |  |
| C=C1/C=N\CC/C=C/C1[SiH3] | 45.3 ± 0.7 | -5.7 ± 0.7 |  |
| C[C@]12[C]NCC=C[C@@H]1[C@H]2[SiH3] | 75.6 ± 0.7 | +31.0 ± 0.7 | [1,2] hydrogen shift |
| CC1=CNCC=CC1C=[SiH2] | 81.8 ± 0.8 | -3.2 ± 0.7 |  |

---

Reactions of NC1=C2OCC(CS2)C1

| product | barrier (kcal/mol) | reaction energy (kcal/mol) | kind |
|---|---|---|---|
| N[C@@]12C[C@@H](COC1=S)C2 | 30.5 ± 2.1 | -27.2 ± 0.6 | [1,3] shift of a group |
| N[C@@]12C[C@@H](CSC1=O)C2 | 36.7 ± 0.7 | -42.8 ± 0.7 | [1,3] shift of a group |
| [NH2+]=C1C[C@H]2CO[C@]1([S-])C2 | 41.4 ± 2.1 | -16.1 ± 0.6 | [1,2] shift of a group |
| C=CCOC(=S)C(=C)N | 42.5 ± 0.7 | -17.8 ± 0.7 |  |

---

Reactions of N=C1N=CCC[SiH2]O1

| product | barrier (kcal/mol) | reaction energy (kcal/mol) | kind |
|---|---|---|---|
| N[C-]1N=CCC[SiH]=[O+]1 | 52.7 ± 0.6 | +33.9 ± 0.6 | [1,4] hydrogen shift |
| N=C=NCCC[SiH]=O | 53.4 ± 0.6 | +20.6 ± 0.6 |  |
| N#CO[SiH2]CCC=N | 60.9 ± 0.6 | +9.4 ± 0.6 |  |
| NC(=O)N1C=CC[SiH2]1 | 67.1 ± 0.6 | -14.2 ± 0.6 |  |